Computed reactions, easiest found (gas phase, no zero-point energy; relative to separate molecules; products apart, ions in contact; closed-shell steps only; machine-learned potential)

OC1NC=C1P.S=C1CC=C1S
- O[C@H]1N[C@@H]2[C@@]3(S)C(=S)C[C@H]3[C@]12P: ΔE -29.3 ± 0.8 kcal/mol; activation energy 14.2 ± 1.0 kcal/mol  ([2+2] cycloaddition)
- O[C@H]1N[C@H]([C@H]2CC(=S)C2=S)[C@H]1P: ΔE -31.5 ± 0.8 kcal/mol; activation energy 17.9 ± 0.8 kcal/mol  (addition)
- O[C@H]1N[C@@H]([C@@H]2CC(=S)C2=S)[C@@H]1P: ΔE -33.0 ± 0.8 kcal/mol; activation energy 18.6 ± 0.8 kcal/mol  (addition)
- OC1[NH+]=CC1=P.[S-]C1=C(S)CC1: ΔE +14.8 ± 2.2 kcal/mol; activation energy 22.4 ± 2.2 kcal/mol  (hydrogen transfer between molecules)
- O[C@H]1N[C@H]([C@]2(S)C=CC2=S)[C@H]1P: ΔE -27.4 ± 0.8 kcal/mol; activation energy 32.7 ± 0.8 kcal/mol  (addition)


C=C(NC)SN.CC1NC=CO1
- C=C(NC)S(=N)C1COC(C)N1: ΔE +4.6 ± 0.8 kcal/mol; activation energy 30.2 ± 0.8 kcal/mol  (addition)


CCC1CSCCO1
- CC/C=C/SCCO: ΔE +13.1 ± 0.6 kcal/mol; activation energy 76.1 ± 0.6 kcal/mol
- C=CSCC(O)CC: ΔE +11.1 ± 0.6 kcal/mol; activation energy 77.3 ± 0.6 kcal/mol
- C=COC(CC)CS: ΔE +18.7 ± 0.6 kcal/mol; activation energy 80.7 ± 2.1 kcal/mol
- CCC(C)OCC=S: ΔE +20.9 ± 0.6 kcal/mol; activation energy 81.5 ± 2.1 kcal/mol
- CC[C@H]1OCC[C@@H]1S: ΔE +2.6 ± 0.6 kcal/mol; activation energy 104.3 ± 2.1 kcal/mol
- CC1COCCSC1: ΔE +7.0 ± 0.6 kcal/mol; activation energy 109.3 ± 0.6 kcal/mol


O=NSC=C=C1SCOCS1
- N=O.S=C=C=C1SCOCS1: ΔE +24.2 ± 0.8 kcal/mol; activation energy 40.4 ± 0.8 kcal/mol
- O=NSCOCSC#CC=S: ΔE +14.4 ± 0.8 kcal/mol; activation energy 42.6 ± 1.0 kcal/mol
- O=NS/C=C1\COCSC1=S: ΔE -24.1 ± 0.8 kcal/mol; activation energy 65.7 ± 0.8 kcal/mol  ([1,3] shift of a group)


CCCC(=O)C(F)S
- CCCC(=O)C=S.F: ΔE +11.0 ± 0.6 kcal/mol; activation energy 48.5 ± 0.6 kcal/mol  (loss of hydrogen fluoride)
- C=C.C=C(O)C(F)S: ΔE +36.2 ± 0.6 kcal/mol; activation energy 61.5 ± 0.6 kcal/mol  (loss of ethylene)
- CCC/C(O)=C(\F)S: ΔE +8.0 ± 0.6 kcal/mol; activation energy 66.5 ± 0.6 kcal/mol  ([1,3] hydrogen shift)
- CCC.FC=S.[C-]#[O+]: ΔE +22.4 ± 0.6 kcal/mol; activation energy 67.8 ± 0.6 kcal/mol
- CCCC=O.FC=S: ΔE +22.6 ± 0.6 kcal/mol; activation energy 104.2 ± 0.6 kcal/mol


C#C[SiH2]N.N/C=C(/O)CN
- N=CC(O)(/C=C/[SiH2]N)CN: ΔE -35.7 ± 0.7 kcal/mol; activation energy 30.1 ± 0.7 kcal/mol  (addition)


CCC(/C=N\S)C(C)C
- C#[N+][S-].CCCC(C)C: ΔE +28.2 ± 0.6 kcal/mol; activation energy 73.3 ± 0.6 kcal/mol
- C/C=C/C(C)C.C=NS: ΔE +27.1 ± 0.6 kcal/mol; activation energy 74.1 ± 0.6 kcal/mol
- CCC(C#[NH+])C(C)C.[SH-]: ΔE +42.0 ± 0.7 kcal/mol; activation energy 77.6 ± 0.7 kcal/mol
- CC/C=C\N=S.CCC: ΔE +35.0 ± 2.1 kcal/mol; activation energy 78.0 ± 0.7 kcal/mol


COC(N)=S.O=C1CON1
- COC(=S)NC(=O)CON: ΔE -20.6 ± 0.7 kcal/mol; activation energy 49.1 ± 0.7 kcal/mol